Computed reactions, easiest found (gas phase, electronic energies; products apart; from a machine-learned potential, ±2 kJ/mol)

Reactions of CC1(N=C=O)CN1

| product | reaction energy (kJ/mol) | barrier (kJ/mol) |
|---|---|---|
| CC1=NC(=O)NC1 | -127 | 156 |
| CC1=NC1.N#CO | 197 | 190 |
| CC1=NC1.N=C=O | 94 | 239 |
| C/C(C=N)=N/C=O | 1 | 251 |
| CC(=N)COC#N | 49 | 280 |
| C=C(CN)N=C=O | -47 | 283 |

Reactions of CCC(/C=C(/C)F)=C(/C)N

| product | reaction energy (kJ/mol) | barrier (kJ/mol) |
|---|---|---|
| C=C(N)/C(=C\C(C)F)CC | 13 | 176 |
| CCC1=C[C@](C)(F)[C@]1(C)N | 30 | 182 |